Calculated relative energies of isomers, kcal/mol (gas phase, electronic energies; best shapes found; from a machine-learned potential)

C[C@H](N)[C@](C)(Br)C(=O)F < C[C@H](N)[C@@](C)(Br)C(=O)F < CO/C(F)=C(\Br)C(C)N
0.0, 0.6 ± 0.6, 37.2 ± 0.6

S=C1SC(Cl)=C2[C]NC=C12 < S=C=C1CN=C2SC(Cl)=C12 < S=C=C1CN=C=C1C(=S)Cl
0.0, 11.5 ± 2.1, 42.2 ± 2.1

C=C[Si@H]1N[C@@H](C)S1 < C[C@H]1N[C@H]2C[Si@H]2S1 < CC(N)S[SiH]1C=C1
0.0, 32.8 ± 0.6, 40.8 ± 0.5

[N-]=[N+]=NC(=O)C/C=C\CC(F)(F)F < O=C1C[C@H]2[C@@H](CC(F)(F)F)N=NN12 < O=C1C[C@H]2[C@@H](CC(F)(F)F)N2N=N1
0.0, 6.9 ± 0.9, 26.6 ± 0.9

C=C1NBC(C)CN1C < CC1=NBC(C)CN1C < C=C(C)BN/C(C)=N/C < CC1=[N+](C)CC2C[BH-]2N1 < CCC1BN[C]N(C)C1 < BNC(=C)N(C)CC=C < C=C1N=[BH-]C(C)C[NH+]1C
0.0, 7.3 ± 0.6, 9.2 ± 0.6, 21.0 ± 0.6, 24.1 ± 0.6, 32.6 ± 0.6, 40.4 ± 0.6

CC(=O)C(=N)CCO < CC(=O)C1(N)CCO1 < C=C(O)C1(N)CCO1 < C=C([O-])C(=[NH2+])CCO < C[C@]1(O)N[C@@]12CCO2
0.0, 8.9 ± 0.6, 17.4 ± 0.6, 22.5 ± 0.6, 32.8 ± 0.6